Calculated relative energies of isomers, kcal/mol (gas phase, no zero-point energy; best shapes found; machine-learned potential, ±0.8 kcal/mol)

| isomer | energy |
|---|---|
| CCC(C)(CC)C(=O)NCF | 0.0 |
| C=C(C)C(N)(CC)OCCF | 34.6 |
| C=C(C)C(CC)(NCF)OC | 38.2 |

| isomer | energy |
|---|---|
| C=C1CNN[C@@]12[C@@H](C#N)[C@H]2C | 0.0 |
| C=C1CNN[C@]12[C@H](C)[C@H]2C#N | 1.1 |
| N=C=CC12CCCC1=CNN2 | 7.4 |
| C=CC1(C=C=N)NNCC1=C | 23.2 |